Calculated relative energies of isomers, kcal/mol (gas phase, no zero-point energy; best shapes found; ±0.6 kcal/mol)

CCO/C=N/CCF < CCNC(C=O)CF < CCOC(N)/C=C/F < CCO[C@@H]1N[C@H]1CF < CCO/C=[NH+]/[CH-]CF
0.0, 1.2, 10.0, 20.8, 46.8